Calculated reactions, lowest barriers found (gas phase, no zero-point energy; products apart; closed-shell steps only; machine-learned potential)

{
 "reactant": "CC(=O)NCNC(=O)Cc1ccc(C#N)cc1",
 "reactions_kj_mol": [
  {
   "product": "CC(=O)NCN=C=O.Cc1ccc(C#N)cc1",
   "reaction_energy": 92,
   "barrier": 369,
   "error": 5
  }
 ]
}

{
 "reactant": "CNC(=O)CCC(=O)O",
 "reactions_kj_mol": [
  {
   "product": "CNC1(O)CCC(=O)O1",
   "reaction_energy": 60,
   "barrier": 152,
   "error": 3
  },
  {
   "product": "C/N=C(/O)CCC(=O)O",
   "reaction_energy": 66,
   "barrier": 197,
   "error": 3,
   "type": "[1,3] hydrogen shift"
  },
  {
   "product": "CNC1(O)CC=C(O)O1",
   "reaction_energy": 163,
   "barrier": 198,
   "error": 3
  },
  {
   "product": "CN/C(O)=C/CC(=O)O",
   "reaction_energy": 93,
   "barrier": 302,
   "error": 3,
   "type": "[1,3] hydrogen shift"
  },
  {
   "product": "CCC(=O)NC.O=C=O",
   "reaction_energy": -13,
   "barrier": 319,
   "error": 3,
   "type": "loss of carbon dioxide"
  },
  {
   "product": "CCC(=O)O.CN=C=O",
   "reaction_energy": 81,
   "barrier": 373,
   "error": 3
  }
 ]
}

{
 "reactant": "O=C(CC(=O)OO)NCc1ccccc1",
 "reactions_kj_mol": [
  {
   "product": "C=NC(=O)CC(=O)OO.c1ccccc1",
   "reaction_energy": 153,
   "barrier": 393,
   "error": 5
  }
 ]
}

{
 "reactant": "CCCNC(=O)Cc1ccc(Cl)cc1",
 "reactions_kj_mol": [
  {
   "product": "C=C1C=CC(Cl)=CC1.CCCN=C=O",
   "reaction_energy": 210,
   "barrier": 316,
   "error": 4
  },
  {
   "product": "CCCN=C=O.Cc1ccc(Cl)cc1",
   "reaction_energy": 76,
   "barrier": 359,
   "error": 4
  },
  {
   "product": "CCCN1C(=O)CC2=CC=C(Cl)CC21",
   "reaction_energy": 72,
   "barrier": 398,
   "error": 4
  }
 ]
}

{
 "reactant": "N#CCCC(=O)NCC1CO1",
 "reactions_kj_mol": [
  {
   "product": "N#CCC/C(O)=N\\CC1CO1",
   "reaction_energy": 67,
   "barrier": 216,
   "error": 3,
   "type": "[1,3] hydrogen shift"
  },
  {
   "product": "N#CCCC(=O)NCCC=O",
   "reaction_energy": -105,
   "barrier": 259,
   "error": 9
  },
  {
   "product": "N#CCCC(=O)N/C=C/CO",
   "reaction_energy": -52,
   "barrier": 268,
   "error": 3
  },
  {
   "product": "CC(=O)CNC(=O)CCC#N",
   "reaction_energy": -123,
   "barrier": 273,
   "error": 9
  },
  {
   "product": "CCC#N.O=C=NCC1CO1",
   "reaction_energy": 78,
   "barrier": 371,
   "error": 3
  }
 ]
}

{
 "reactant": "CS(=O)CC(=O)NCCC(=O)O",
 "reactions_kj_mol": [
  {
   "product": "CS(=O)C/C(O)=N/CCC(=O)O",
   "reaction_energy": 58,
   "barrier": 194,
   "error": 4
  },
  {
   "product": "C[S+](O)/C=C(\\[O-])NCCC(=O)O",
   "reaction_energy": 78,
   "barrier": 208,
   "error": 4,
   "type": "[1,3] hydrogen shift"
  },
  {
   "product": "[CH2-][S+](O)CC(=O)NCCC(=O)O",
   "reaction_energy": 125,
   "barrier": 220,
   "error": 4,
   "type": "[1,3] hydrogen shift"
  },
  {
   "product": "C[S+](O)/C=C(/[O-])NCCC(=O)O",
   "reaction_energy": 116,
   "barrier": 225,
   "error": 4,
   "type": "[1,3] hydrogen shift"
  },
  {
   "product": "O=C=NCCC(=O)O.[CH2-][S+](C)O",
   "reaction_energy": 208,
   "barrier": 243,
   "error": 4
  },
  {
   "product": "C=C(O)O.C=NC(=O)CS(C)=O",
   "reaction_energy": 272,
   "barrier": 279,
   "error": 4
  },
  {
   "product": "[CH2-][S+]1CC(O)(NCCC(=O)O)O1",
   "reaction_energy": 197,
   "barrier": 279,
   "error": 4
  },
  {
   "product": "CS(=O)CC(=O)NCC=C(O)O",
   "reaction_energy": 119,
   "barrier": 329,
   "error": 4,
   "type": "[1,3] hydrogen shift"
  },
  {
   "product": "CS(C)=O.O=C=NCCC(=O)O",
   "reaction_energy": 92,
   "barrier": 387,
   "error": 4
  }
 ]
}